Calculated reactions, lowest barriers found (gas phase, no zero-point energy; relative to separate molecules; products apart, ions in contact; closed-shell steps only; machine-learned potential)

Start: CC(=[OH+])Cl
→ CC#[O+].Cl: barrier 192 ± 1 kJ/mol, reaction energy 7 ± 1 kJ/mol
→ ClC1C[OH+]1: barrier 301 ± 1 kJ/mol, reaction energy 153 ± 1 kJ/mol
→ C=C=[OH+].Cl: barrier 304 ± 1 kJ/mol, reaction energy 157 ± 1 kJ/mol
→ C=C([OH2+])Cl: barrier 314 ± 1 kJ/mol, reaction energy 134 ± 1 kJ/mol


Start: [OH+]=CCc1ccc(C(F)(F)F)cc1
→ O/C=C\C1C=C[C+](C(F)(F)F)C=C1: barrier 190 ± 4 kJ/mol, reaction energy 108 ± 4 kJ/mol


Start: CC(=O)CCOC=O
→ C=CC(C)=O.O=CO: barrier 191 ± 1 kJ/mol, reaction energy 62 ± 1 kJ/mol
→ CC1=CCOC(O)O1: barrier 204 ± 2 kJ/mol, reaction energy 57 ± 1 kJ/mol
→ C/C(O)=C\COC=O: barrier 285 ± 1 kJ/mol, reaction energy 47 ± 1 kJ/mol
→ C/C(O)=C/COC=O: barrier 288 ± 1 kJ/mol, reaction energy 41 ± 1 kJ/mol
→ C=C(O)CCOC=O: barrier 290 ± 2 kJ/mol, reaction energy 48 ± 1 kJ/mol
→ CC(=O)CCO.[C-]#[O+]: barrier 304 ± 1 kJ/mol, reaction energy 43 ± 1 kJ/mol
→ CC1CCOC(=O)O1: barrier 308 ± 1 kJ/mol, reaction energy -22 ± 1 kJ/mol
→ CCC(C)=O.O=C=O: barrier 344 ± 1 kJ/mol, reaction energy -83 ± 1 kJ/mol
→ O=CCC(=O)CCO: barrier 351 ± 1 kJ/mol, reaction energy 55 ± 1 kJ/mol
→ CC(=O)CC=O.[CH]O: barrier 456 ± 2 kJ/mol, reaction energy 379 ± 1 kJ/mol


Start: C=NC(N=O)PC(C)(C)N
→ C=NC1[NH+]([O-])P1C(C)(C)N: barrier 135 ± 3 kJ/mol, reaction energy 51 ± 3 kJ/mol
→ C#N.CC(C)(N)P/C=N/O: barrier 162 ± 3 kJ/mol, reaction energy -61 ± 3 kJ/mol
→ C=NC1N(O)P1C(C)(C)N: barrier 189 ± 3 kJ/mol, reaction energy -30 ± 3 kJ/mol
→ C=NCP(N=O)C(C)(C)N: barrier 235 ± 3 kJ/mol, reaction energy -36 ± 9 kJ/mol
→ C=N/C(=N/O)PC(C)(C)N: barrier 235 ± 3 kJ/mol, reaction energy -82 ± 3 kJ/mol


Start: CC(=O)OC(CF)Cc1ccccc1
→ CC(=O)O.FC/C=C/c1ccccc1: barrier 218 ± 4 kJ/mol, reaction energy 62 ± 4 kJ/mol
→ C=C(O)OC(CF)Cc1ccccc1: barrier 324 ± 4 kJ/mol, reaction energy 113 ± 4 kJ/mol


Start: CC1=[O+]CC=[BH-]1.COC(O)CF
→ COC(O)CC1C[O+]=C(C)[BH-]1F: barrier 245 ± 9 kJ/mol, reaction energy -226 ± 4 kJ/mol


Start: CC(=N)CCF.CC1N/C1=C\Cl
→ C[C@H](CCF)N[C@@H](Cl)C1=N[C@H]1C: barrier 158 ± 4 kJ/mol, reaction energy -72 ± 4 kJ/mol


Start: CC(=O)OC(CO)CCCO
→ C[C@]1(O)OC[C@H](CCCO)O1: barrier 183 ± 2 kJ/mol, reaction energy 15 ± 2 kJ/mol
→ C=CCC(CO)OC(C)=O.O: barrier 305 ± 2 kJ/mol, reaction energy 46 ± 2 kJ/mol
→ C=C=O.OCCCC(O)CO: barrier 325 ± 2 kJ/mol, reaction energy 153 ± 2 kJ/mol
→ C.O=C1OCC(CCCO)O1: barrier 363 ± 2 kJ/mol, reaction energy 9 ± 2 kJ/mol
→ C=O.CCC(CO)OC(C)=O: barrier 391 ± 2 kJ/mol, reaction energy 77 ± 2 kJ/mol
→ C=O.CC(=O)OCCCCO: barrier 408 ± 2 kJ/mol, reaction energy 88 ± 2 kJ/mol